[3,3] sigmatropic shift, calculated barrier and reaction energy (gas phase, no zero-point energy; closed-shell steps only; from a machine-learned potential)

(barrier, reaction energy; kcal/mol)
C=CN[C@@H](N=C)[C@@H](C)[SiH3]>>CC([SiH3])/C=N/CCC=N  27.5 ± 0.6  -9.2 ± 0.6
O=C=NOC1(O)C=C1Cl>>O=NC(=O)C1C(O)=C1Cl  38.6 ± 2.1  15.0 ± 2.1
C=C1CC(OC)/C(=N/O)SN1>>COC1CC(=N)CN(O)C1=S  39.9 ± 0.8  -17.4 ± 0.8
C=CN[C@@H](N=C)[C@@H](C)[SiH3]>>CC([SiH3])/C=N\CCC=N  43.2 ± 0.7  -5.7 ± 0.6
C=CN(C)C(C)(Cl)C(=C)F>>C/N=C/CC/C(F)=C(\C)Cl  44.2 ± 0.8  -7.6 ± 0.7
C/C=C1/CC(CC)C(=S)S1>>C=C1S/C(=C\CC)SC1C  70.5 ± 0.8  10.0 ± 0.7